Lowest calculated barriers found (gas phase, no zero-point energy; reactants and products apart; closed-shell steps only; from a machine-learned potential)

Reactions of CC(O)(C#N)O[SiH3]

| product | barrier (kJ/mol) | reaction energy (kJ/mol) | kind |
|---|---|---|---|
| CC(=O)C#N.O[SiH3] | 140 ± 2 | 40 ± 2 |  |
| CC(=O)O.N#C[SiH3] | 176 ± 2 | 33 ± 2 | loss of acetic acid |
| CC(=O)O[SiH3].[C-]#[NH+] | 189 ± 2 | 52 ± 2 |  |
| C.N#CC(=O)O[SiH3] | 359 ± 2 | 13 ± 2 | loss of methane |

* * *

Reactions of CONC(C)CCl

| product | barrier (kJ/mol) | reaction energy (kJ/mol) | kind |
|---|---|---|---|
| CC(=N)CCl.CO | 252 ± 2 | -90 ± 2 | loss of methanol |
| C=C(C)NOC.Cl | 282 ± 2 | 66 ± 2 | loss of hydrogen chloride |
| C=CCCl.CON | 313 ± 2 | 106 ± 2 |  |

* * *

Reactions of C/C(O)=C(\O)N(C)C

| product | barrier (kJ/mol) | reaction energy (kJ/mol) | kind |
|---|---|---|---|
| C/C(O)=C(\[O-])[NH+](C)C | 144 ± 2 | 60 ± 2 | [1,3] hydrogen shift |
| C.CN(C)C(O)=C=O | 399 ± 2 | 123 ± 2 | loss of methane |

* * *

Reactions of FC1=C2CC12F.NCC(=S)CO

| product | barrier (kJ/mol) | reaction energy (kJ/mol) | kind |
|---|---|---|---|
| NC[C@H](CO)S[C@@]1(F)C2=C[C@]21F | 70 ± 4 | -81 ± 4 | addition |

* * *

Reactions of C=NB1COCC[SiH2]1

| product | barrier (kJ/mol) | reaction energy (kJ/mol) | kind |
|---|---|---|---|
| C#[N+][BH-]1COCC[SiH2]1 | 197 ± 2 | 89 ± 2 | [1,3] hydrogen shift |
| CN1B2COCC[SiH]21 | 204 ± 2 | 52 ± 2 |  |
| C=NB1C[SiH2]CCO1 | 228 ± 3 | -215 ± 2 |  |
| C=C[SiH2]B(CO)N=C | 281 ± 2 | 43 ± 2 |  |
| C=NB(CO)[SiH]1CC1 | 302 ± 2 | 64 ± 2 |  |
| C=NB(C)[SiH2]CC=O | 324 ± 9 | -41 ± 2 |  |

* * *

Reactions of CC1=C[C@H]2C[C@@]2(O)[C@H]1C

| product | barrier (kJ/mol) | reaction energy (kJ/mol) | kind |
|---|---|---|---|
| C[C@H]1C=CCC(=O)[C@H]1C | 225 ± 2 | -95 ± 2 |  |
| CC1=C(C)C(O)CC=C1 | 235 ± 2 | -55 ± 2 |  |
| CC1=C(O)CC=CC1C | 239 ± 2 | -62 ± 2 |  |
| C[C@H]1[C@@]2(C)C=CC[C@@]12O | 250 ± 8 | 5 ± 2 | [1,3] shift of a group |
| CC1=C[C@@H](C)C(=O)[C@H]1C | 263 ± 8 | -100 ± 2 |  |
| CC1=CCCC(=O)C1C | 281 ± 2 | -100 ± 2 |  |
| CC/C(C)=C\C1CC1=O | 383 ± 2 | 88 ± 2 |  |

* * *

Reactions of CNCC(N)=S.CSC=S

| product | barrier (kJ/mol) | reaction energy (kJ/mol) | kind |
|---|---|---|---|
| CNCC(=N)SSCSC | 134 ± 3 | -32 ± 3 | addition |
| CNCC(=S)NC(S)SC | 164 ± 3 | -34 ± 3 | addition |
| CNCC(=S)NC=S.CS | 219 ± 3 | 28 ± 3 |  |
| CNCC(N)(S)C(=S)SC | 241 ± 3 | -23 ± 3 | addition |
| CN[C@H](C(N)=S)[C@@H](S)SC | 259 ± 3 | -64 ± 3 | addition |
| CNCC(N)(S)CSC=S | 286 ± 3 | -17 ± 3 | addition |
| CS.NC(=S)CNCC=S | 308 ± 3 | 40 ± 3 |  |

* * *

Reactions of CCN=C=CF.F[SiH2]C1CC1

| product | barrier (kJ/mol) | reaction energy (kJ/mol) | kind |
|---|---|---|---|
| CCN/C(=C/F)[C@H]1C[C@H]1[SiH2]F | 334 ± 3 | -160 ± 3 | addition |

* * *

Reactions of [SiH3][C@H]1CC[C@H](Cl)C1

| product | barrier (kJ/mol) | reaction energy (kJ/mol) | kind |
|---|---|---|---|
| Cl.[SiH3]C1C=CCC1 | 235 ± 2 | 70 ± 2 | loss of hydrogen chloride |

* * *

Reactions of C=NN(C)C(Br)/C(N)=N\N

| product | barrier (kJ/mol) | reaction energy (kJ/mol) | kind |
|---|---|---|---|
| C=NN(C)C(Br)C(=N)NN | 212 ± 3 | 12 ± 3 | [1,3] hydrogen shift |
| C/N=N\CN(N)/C(N)=C/Br | 234 ± 3 | 90 ± 3 | [3,3] sigmatropic shift |
| CN1NCN(N)C(=N)C1Br | 245 ± 3 | -44 ± 3 |  |
| C/N=N\CN(N)/C(N)=C\Br | 271 ± 3 | 116 ± 3 | [3,3] sigmatropic shift |
| C/N=C(Br)\C(N)=N/N.C=N | 281 ± 3 | 28 ± 3 |  |
| [CH]NN(C)C(Br)/C(N)=N\N | 345 ± 3 | 176 ± 3 | [1,2] hydrogen shift |

* * *

Reactions of CC(CO)SN.OC1=CC/1=N\P

| product | barrier (kJ/mol) | reaction energy (kJ/mol) | kind |
|---|---|---|---|
| C[C@H](SN)[C@@H](O)[C@@]1(O)C=C1NP | 186 ± 4 | -118 ± 4 | addition |

* * *

Reactions of CC/C(=C\O)[C@H](F)[C@H](C)O

| product | barrier (kJ/mol) | reaction energy (kJ/mol) | kind |
|---|---|---|---|
| CCC(/C=C(\C)O)=C\O.F | 263 ± 3 | 46 ± 3 | loss of hydrogen fluoride |
| C.C=C(C=O)[C@H](F)[C@H](C)O | 284 ± 3 | 49 ± 3 | loss of methane |
| CC[C@H](C=O)[C@H](F)[C@H](C)O | 286 ± 3 | -21 ± 3 | [1,3] hydrogen shift |
| C=CC(F)/C(=C/O)CC.O | 312 ± 3 | 76 ± 3 | loss of water |